Retro-[2+2] cycloaddition: 10 computed examples (gas phase, electronic energies; products apart; closed-shell steps only; from a machine-learned potential)

(barrier, reaction energy; kcal/mol)
- NSC1(O)N=CC1=C=S → C#N.NSC(O)=C=C=S: 39 ± 2, -2 ± 1
- C=CC1(C)ONS1 → C=CC(C)=S.N=O: 42 ± 2, 8 ± 2
- CC1[SiH2]NC1(C)C → CC=C(C)C.N=[SiH2]: 49 ± 1, 44 ± 1
- C#CS[C@@H]1SC[C@@H]1O → C#CSC=S.C=CO: 62 ± 2, 23 ± 1
- F[C@@H]1CS[C@@H]1Cl → C=CF.S=CCl: 63 ± 2, 27 ± 1
- C=CC(C)N1CCC1 → C=C.C=CC(C)N=C: 63 ± 2, 16 ± 1
- C[C@@H]1OC[C@@]1(C)[C@@H](C)Cl → C/C=C(\C)C(C)Cl.C=O: 67 ± 1, 13 ± 1
- O[C@@]1(Br)C[C@]12CCO2 → C=C1CC1(O)Br.C=O: 69 ± 1, 22 ± 1
- CO[C@H]1C[C@@H](C)C1 → C=CC.C=COC: 69 ± 2, 20 ± 1
- C[C@@H]1[C@@H](N)[C@@](C)(F)N1C → C/C=C/N.C/N=C(\C)F: 72 ± 2, 15 ± 1